Calculated reactions and barriers (gas phase, electronic energies; products apart; ±1.2 kJ/mol)

reactant: C[C:2]1(C=[CH2:1])C(=[O:4])[O:3]1
product: C[C:2]1=C[CH2:1][O:4]C1=[O:3]
bonds: broken C2-O3; formed C1-O4
barrier: 117 kJ/mol
reaction energy: -157 kJ/mol

reactant: C=C[C:1]1(C)[O:2][C:3]1=O
product: C=C[C:1](C)=[O:2].[O+]#[C-:3]
bonds: broken C1-C3, O2-C3
barrier: 118 kJ/mol
reaction energy: -63 kJ/mol

reactant: C=C[C:1]1([CH3:2])C(=O)[O:3]1
product: C=C[C:1](C(=O)[OH:3])=[CH2:2]
bonds: broken C1-O3, C2-H4; formed O3-H4
barrier: 146 kJ/mol
reaction energy: -105 kJ/mol